Isomers by computed energy, eV (gas phase, no zero-point energy; best shapes found; machine-learned potential, ±0.014 eV)

isomer,energy
C#CCC(C)OC=O,0.00
CC1C=C=COCO1,1.39
C[C@@H]1C=C=C[C@@H](O)O1,1.39